Computed reactions and barriers (electronic energies, gas phase; reactants and products apart; closed-shell steps only; ±0.7 kcal/mol)

reactant: CC1C/[C:1]1=[N:2]\O.O=c1osc([CH3:3])[n:4]1
product: C[C@@H]1C[C@@:1]1([NH:2]O)[N:4]1C(=O)OSC1=[CH2:3]
bonds: broken C3–H5; formed C1–N4, N2–H5
reaction energy: -14.2 kcal/mol
barrier: 28.8 kcal/mol

reactant: CC1C/C1=N\[OH:1].C[c:2]1soc(=O)[n:3]1
product: C[C@@H]1C/C1=N\[O:1][C@@:2]1(C)SOC(=O)[NH:3]1
bonds: broken O1–H4; formed O1–C2, H4–N3
reaction energy: -11.9 kcal/mol
barrier: 39.7 kcal/mol

reactant: CC1C/C1=N\[OH:1].Cc1n[c:2](=[O:3])os1
product: CC1=N[C@:2]([O:1]/N=C2\C[C@H]2C)([OH:3])OS1
bonds: broken O1–H4; formed O1–C2, H4–O3
reaction energy: 1.0 kcal/mol
barrier: 41.8 kcal/mol

reactant: C[CH:1]1C/C1=[N:2]\O.C[c:3]1soc(=O)[n:4]1
product: C[C:1]1=C([N:2](O)[C:3]2(C)SOC(=O)[NH:4]2)C1
bonds: broken C1–H5; formed N2–C3, H5–N4
reaction energy: 8.9 kcal/mol
barrier: 46.3 kcal/mol

* * *

reactant: CC([CH:3]([SiH3])[C:2](C)(C)[CH2:1]C)=[O:4]
product: C/C(=[CH:3]/[SiH3])[OH:4].C[CH:1]=[C:2](C)C
bonds: broken C1–H5, C2–C3; formed O4–H5
reaction energy: 26.3 kcal/mol
barrier: 58.4 kcal/mol

reactant: CCC(C)(C)[CH:1]([SiH3])C(C)=[O:2]
product: CCC(C)(C)/[C:1]([SiH3])=C(\C)[OH:2]
bonds: broken C1–H3; formed O2–H3
reaction energy: 12.7 kcal/mol
barrier: 60.5 kcal/mol

* * *

reactant: N#C/C=C/[CH2:4][O:3][CH2:2]C=[CH2:1]
product: C([CH3:1])=[CH2:2].N#C/C=C/[CH:4]=[O:3]
bonds: broken C2–O3, C4–H5; formed C1–H5
reaction energy: 3.2 kcal/mol
barrier: 44.2 kcal/mol

* * *

reactant: COC/[CH:1]=C(\N)N[OH:2]
product: COC[CH2:1]/C(N)=[NH+]\[O-:2]
bonds: broken O2–H3; formed C1–H3
reaction energy: -2.5 kcal/mol
barrier: 31.8 kcal/mol

reactant: C[O:1][CH2:2]/C=C(/NO)[NH2:3]
product: C[OH:1].ONC(C=[CH2:2])=[NH:3]
bonds: broken O1–C2, N3–H4; formed O1–H4
reaction energy: 6.8 kcal/mol
barrier: 32.0 kcal/mol

reactant: COC/[CH:1]=C(\N)[NH:2]O
product: COC[CH2:1]/C(N)=[N:2]/O
bonds: broken N2–H3; formed C1–H3
reaction energy: -21.7 kcal/mol
barrier: 46.3 kcal/mol

reactant: COC/C=C(\[NH2:1])[NH:2]O
product: COC/C=C(\[NH3+:1])[N-:2]O
bonds: broken N2–H3; formed N1–H3
reaction energy: 34.9 kcal/mol
barrier: 51.0 kcal/mol

reactant: N/[C:4](=C\[CH2:3][O:2][CH3:1])NO
product: N[CH:4](C=[CH2:3])NO.[CH2:1]=[O:2]
bonds: broken C1–H5, O2–C3; formed C4–H5
reaction energy: 15.1 kcal/mol
barrier: 55.0 kcal/mol

* * *

reactant: OB(O)[CH:2](C=[CH2:1])OC[CH:3]=[CH2:4]
product: OB(O)[C:2]1=C[CH2:1][CH2:4][CH2:3]CO1
bonds: broken C2–H5; formed C1–C4, C3–H5
reaction energy: -24.4 kcal/mol
barrier: 43.0 kcal/mol

reactant: C=C[CH:1](B(O)O)[O:2][CH2:3]C=[CH2:4]
product: C(=[CH2:3])[CH3:4].C=C[C:1](B(O)O)=[O:2]
bonds: broken C1–H5, O2–C3; formed C4–H5
reaction energy: 0.4 kcal/mol
barrier: 43.3 kcal/mol

reactant: C=C[CH2:4][O:3][CH:2](C=[CH2:1])B(O)O
product: C=C[CH:4]=[O:3].OB(O)/[CH:2]=C/[CH3:1]
bonds: broken C2–O3, C4–H5; formed C1–H5
reaction energy: 0.0 kcal/mol
barrier: 43.4 kcal/mol

reactant: C=CC(OC[CH:1]=[CH2:2])B(O)[OH:3]
product: C=CC1OC[CH2:1][CH2:2][O:3]B1O
bonds: broken O3–H4; formed C1–H4, C2–O3
reaction energy: -3.9 kcal/mol
barrier: 72.5 kcal/mol

reactant: C=CC[O:3][CH:2](B(O)O)[CH:1]=C
product: C=CC[OH:3].C=[C:1]=[CH:2]B(O)O
bonds: broken C1–H4, C2–O3; formed O3–H4
reaction energy: 20.6 kcal/mol
barrier: 84.3 kcal/mol

reactant: C=CCOC(B(O)[OH:3])[CH:2]=[CH2:1]
product: C=CCOC1B(O)[O:3][CH2:1][CH2:2]1
bonds: broken O3–H4; formed C1–O3, C2–H4
reaction energy: -1.6 kcal/mol
barrier: 86.3 kcal/mol

* * *

reactant: CN[C@](C)([C@H](C)S)[O:1][CH2:2][SiH3:3]
product: CN[C@](C)([C@H](C)S)[O:1][SiH2:3][CH3:2]
bonds: broken O1–C2, Si3–H4; formed O1–Si3, C2–H4
reaction energy: -49.3 kcal/mol
barrier: 63.5 kcal/mol

reactant: C[NH:1][C@@:2](C)(OC[SiH3])[C@H:3](C)S
product: C/[C:2](OC[SiH3])=[C:3](/C)S.C[NH2:1]
bonds: broken N1–C2, C3–H4; formed N1–H4
reaction energy: 20.8 kcal/mol
barrier: 70.6 kcal/mol

reactant: CN[C@@:1](C)(OC[SiH3])[C@H:2](C)[SH:3]
product: CN[CH:1](C)OC[SiH3].C[CH:2]=[S:3]
bonds: broken C1–C2, S3–H4; formed C1–H4
reaction energy: 24.3 kcal/mol
barrier: 76.3 kcal/mol